Calculated reactions, lowest barriers found (gas phase, electronic energies; products apart; closed-shell steps only; from a machine-learned potential, ±0.8 kcal/mol)

Reactions of COC1=NCC=C(F)C1(C)C
- CN1CC=C(F)C(C)(C)C1=O: barrier 55.6 kcal/mol, reaction energy -16.4 kcal/mol  ([1,3] shift of a group)
- CO[C@@]12N=CC[C@]1(F)C2(C)C: barrier 69.8 kcal/mol, reaction energy 26.2 kcal/mol
- COC1=[NH+][CH-]C=C(F)C1(C)C: barrier 73.5 kcal/mol, reaction energy 38.5 kcal/mol  ([1,2] hydrogen shift)
- C=O.CC1(C)[C]NCC=C1F: barrier 87.1 kcal/mol, reaction energy 60.7 kcal/mol  (loss of formaldehyde)
- COC1=NCC#CC1(C)C.F: barrier 90.3 kcal/mol, reaction energy 64.3 kcal/mol  (loss of hydrogen fluoride)